Calculated barriers (electronic energies, gas phase; relative to separate molecules; closed-shell steps only)

{"reactant": "CCN(COOC)C(C)=S", "reactions_kj_mol": [{"product": "C=O.CCN(CO)C(C)=S", "barrier": 141, "error": 9, "type": "loss of formaldehyde"}, {"product": "C=O.CC/N=C(\\C)SOC", "barrier": 148, "error": 9, "type": "loss of formaldehyde"}, {"product": "C=C.COOC/N=C(\\C)S", "barrier": 248, "error": 3, "type": "loss of ethylene"}, {"product": "CCN(OCOC)C(C)=S", "barrier": 281, "error": 9}, {"product": "C=C.COOCNC(C)=S", "barrier": 371, "error": 3, "type": "loss of ethylene"}]}

---

{"reactant": "N#Cc1ccc(-c2ccc([SiH3])[nH]2)cc1", "reactions_kj_mol": [{"product": "N#Cc1ccc(C2C=CC([SiH3])=N2)cc1", "barrier": 218, "error": 4, "type": "[1,5] hydrogen shift"}]}

---

{"reactant": "C=Cc1ccc(CC)[nH]1", "reactions_kj_mol": [{"product": "C=CC1=NC(CC)C=C1", "barrier": 205, "error": 3, "type": "[1,5] hydrogen shift"}, {"product": "C=CC1C=CC(CC)=N1", "barrier": 210, "error": 3, "type": "[1,5] hydrogen shift"}]}

---

{"reactant": "C=C(C)OC(Cl)ON", "reactions_kj_mol": [{"product": "C[C@@]1(Cl)C[C@@H](ON)O1", "barrier": 225, "error": 2}, {"product": "CC1(C)NOC(Cl)O1", "barrier": 243, "error": 3}, {"product": "C=C(C)ON.O=CCl", "barrier": 274, "error": 2}, {"product": "C=C(C)OC(=O)Cl.N", "barrier": 307, "error": 2, "type": "loss of ammonia"}]}

---

{"reactant": "CCCOC(=O)[SiH3]", "reactions_kj_mol": [{"product": "CCCO[SiH3].[C-]#[O+]", "barrier": 132, "error": 2, "type": "loss of carbon monoxide"}, {"product": "C=CC.O=C(O)[SiH3]", "barrier": 229, "error": 2, "type": "loss of propene"}, {"product": "CCCO.O=C=[SiH2]", "barrier": 279, "error": 2}]}

---

{"reactant": "C#CC(=S)OCCC", "reactions_kj_mol": [{"product": "C#CC(=O)S.C=CC", "barrier": 195, "error": 2, "type": "loss of propene"}, {"product": "C=C=C=S.CCC=O", "barrier": 245, "error": 2}, {"product": "C#CC=S.CCC=O", "barrier": 317, "error": 3}, {"product": "SC1=C=CCCCO1", "barrier": 371, "error": 3}]}

---

{"reactant": "NCC(Cl)C[S-]", "reactions_kj_mol": [{"product": "NCC1CS1.[Cl-]", "barrier": 28, "error": 2, "type": "loss of chloride"}, {"product": "N/C=C/CS.[Cl-]", "barrier": 153, "error": 2, "type": "loss of chloride"}, {"product": "NC/C=C/S.[Cl-]", "barrier": 178, "error": 2, "type": "loss of chloride"}, {"product": "NC[C-](Cl)CS", "barrier": 200, "error": 2, "type": "[1,3] hydrogen shift"}]}

---

{"reactant": "C/C=C1\\NS1.Nc1noc(Cl)n1", "reactions_kj_mol": [{"product": "C[C@@H](C1=NS1)[C@@]1(Cl)NC(N)=NO1", "barrier": 113, "error": 4, "type": "addition"}, {"product": "C[C@@H](C1=NS1)[C@]1(Cl)NC(N)=NO1", "barrier": 134, "error": 4, "type": "addition"}]}